Computed reactions, easiest found (electronic energies, gas phase; products apart; from a machine-learned potential, ±0.5 kcal/mol)

From C=CCC(Cl)CC
- C=C/C=C/CC.Cl: barrier 54.1 kcal/mol, energy change 15.6 kcal/mol  (loss of hydrogen chloride)
- C=CC/C=C/C.Cl: barrier 54.8 kcal/mol, energy change 19.6 kcal/mol  (loss of hydrogen chloride)
- C=CC/C=C\C.Cl: barrier 55.3 kcal/mol, energy change 20.8 kcal/mol  (loss of hydrogen chloride)
- C/C=C/Cl.C=CC: barrier 61.6 kcal/mol, energy change 25.3 kcal/mol  (loss of propene)
- C/C=C\Cl.C=CC: barrier 62.7 kcal/mol, energy change 24.7 kcal/mol  (loss of propene)
- C=CCCC(C)Cl: barrier 68.5 kcal/mol, energy change -0.7 kcal/mol
- C=CC(CC)CCl: barrier 68.6 kcal/mol, energy change 2.1 kcal/mol
- C=CCC(C)CCl: barrier 76.6 kcal/mol, energy change 1.4 kcal/mol
- C[C@@H]1CC[C@@H](Cl)C1: barrier 91.8 kcal/mol, energy change -16.1 kcal/mol
- C[C@@H]1[C@@H](C)C[C@@H]1Cl: barrier 100.0 kcal/mol, energy change 1.6 kcal/mol
- ClC1CCCCC1: barrier 103.9 kcal/mol, energy change -21.5 kcal/mol
- C[C@@H]1CCC[C@@H]1Cl: barrier 105.2 kcal/mol, energy change -16.6 kcal/mol
- C[C@@H]1CCC[C@H]1Cl: barrier 107.8 kcal/mol, energy change -16.5 kcal/mol